Computed reactions and barriers (electronic energies, gas phase; from a machine-learned potential)

Cl[C@]12CCO[C@:2]([CH3:1])(C1)[S:3]2 → ClC1([SH:3])CCO[C:2](=[CH2:1])C1 (rearrangement): broken C1-H4, C2-S3; formed S3-H4; reaction energy +7 ± 3 kJ/mol, barrier 150 ± 3 kJ/mol

C[C@@:1]12OCC[C@@:3](Cl)([CH2:2]1)[S:4]2 → C[C:1](OCC[C:3](Cl)=[S:4])=[CH2:2] (rearrangement): broken C1-S4, C2-C3; reaction energy +67 ± 3 kJ/mol, barrier 159 ± 3 kJ/mol

C[C@@:1]12OCC[C@@:3](Cl)([CH2:2]1)[S:4]2 → C[C:1](OCC[C:3](Cl)=[CH2:2])=[S:4] (rearrangement): broken C1-C2, C3-S4; reaction energy +22 ± 3 kJ/mol, barrier 208 ± 9 kJ/mol

Cl[C@]12CC[O:3][C@:2]([CH3:1])(C1)S2 → ClC1(CC[OH:3])C[C:2](=[CH2:1])S1 (rearrangement): broken C1-H4, C2-O3; formed O3-H4; reaction energy +50 ± 3 kJ/mol, barrier 304 ± 3 kJ/mol

C[C@@]12C[C@@:1]([Cl:2])(S1)[CH2:3][CH2:4]O2 → C[C@@]12C[C@@:1]([CH2:3][Cl:2])(S1)[CH2:4]O2 (rearrangement): broken C1-Cl2, C3-C4; formed C1-C4, Cl2-C3; reaction energy +28 ± 3 kJ/mol, barrier 342 ± 3 kJ/mol